Isomers by computed energy, eV (gas phase, no zero-point energy; best shapes found)

NC1=NCC(N)O1  0.00
N=COC(N)C=N  1.06 ± 0.02
N[C@H]1CN2N[C@H]2O1  2.25 ± 0.02
N=CCN1NC1O  2.74 ± 0.02
NC(O)CN1C=N1  3.35 ± 0.02

C=C([SiH3])C(C)=C=NCC  0.00
CC1=C=NCCCC1[SiH3]  0.18 ± 0.03
C=C1[SiH2]C1(C)/C=N/CC  0.54 ± 0.03

C=C1O[C@H](C)N[Si@H]1C=O  0.00
C=CN[SiH](C=O)C(=C)O  0.25 ± 0.03
C=COC(=C)[SiH](N)C=O  0.48 ± 0.03
C=C1OC(C)N/[Si]1=C/O  1.18 ± 0.03
C=COC(C)/N=[SiH]\C=O  1.61 ± 0.03

C=C(CC)/N=C(\C)F  0.00
C=C(CC)/N=C(/C)F  0.00
CCC1(C)CC(F)=N1  0.25 ± 0.02
C=C(F)/N=C(\C)CC  0.26 ± 0.02
C=C(F)N/C(C)=C\C  0.41 ± 0.02

NC1CS/C1=N/F  0.00
CS/C(C=N)=N/F  0.04 ± 0.02
N=CCS[C]NF  1.34 ± 0.02

C=C1C(=O)CC=C1C  0.00
C=CC1=C(C)C(=O)C1  0.92 ± 0.01
C=CC(=C)C(C)=C=O  1.16 ± 0.01
CC(=C=O)C1=CCC1  1.45 ± 0.01
C=C1[C@H]2CC(=O)[C@@]12C  1.82 ± 0.01